Computed reactant, transition state and product (electronic energies, gas phase; ±0.7 kcal/mol)

C=N/C(C(=C)C)=C(\C)CO → C=C(C)/C(=N/C)C(=C)CO ([1,5] hydrogen shift)

23
reactant, positions in Å
C -0.7 -1.5 -2.1
N -0.1 -0.3 -1.9
C 0.0 0.1 -0.6
C -0.7 1.4 -0.3
C -0.1 2.5 0.1
C -2.2 1.3 -0.6
C 0.9 -0.5 0.3
C 1.7 -1.7 -0.1
C 1.1 -0.0 1.7
O 0.9 -1.1 2.5
H -1.1 -2.1 -1.3
H -0.9 -1.8 -3.1
H -0.7 3.4 0.3
H 1.0 2.5 0.2
H -2.7 0.5 -0.0
H -2.7 2.3 -0.3
H -2.4 1.1 -1.7
H 2.7 -1.6 0.3
H 1.8 -1.9 -1.2
H 1.3 -2.6 0.4
H 0.4 0.8 1.9
H 2.1 0.4 1.8
H 1.1 -0.8 3.4

23
transition state, 38.4 kcal/mol above the reactant
C 0.2 -1.5 -2.2
N -0.3 -0.3 -1.8
C -0.2 0.0 -0.5
C -0.9 1.3 -0.2
C -0.3 2.5 -0.0
C -2.4 1.3 -0.2
C 0.6 -0.6 0.4
C 1.1 -1.9 0.1
C 1.2 0.1 1.5
O 1.5 -0.8 2.6
H -0.4 -2.4 -1.9
H 0.5 -1.5 -3.3
H -0.8 3.4 0.2
H 0.8 2.5 -0.0
H -2.8 0.6 0.5
H -2.9 2.2 -0.0
H -2.8 0.9 -1.2
H 2.1 -2.1 0.6
H 1.2 -1.8 -1.3
H 0.5 -2.8 -0.0
H 0.6 0.9 1.8
H 2.2 0.5 1.2
H 1.9 -0.3 3.3

23
product, -0.4 kcal/mol relative to the reactant
C 1.2 -0.8 -2.3
N 0.3 0.2 -1.9
C -0.1 0.2 -0.7
C -1.1 1.3 -0.3
C -1.1 2.5 -0.9
C -2.0 1.0 0.9
C 0.3 -0.8 0.4
C -0.2 -2.0 0.5
C 1.3 -0.2 1.3
O 1.6 -1.2 2.3
H 0.8 -1.4 -3.1
H 2.1 -0.3 -2.8
H -1.7 3.2 -0.6
H -0.4 2.6 -1.7
H -1.4 0.8 1.8
H -2.6 1.8 1.1
H -2.6 0.1 0.7
H 0.1 -2.7 1.3
H 1.6 -1.5 -1.6
H -1.0 -2.3 -0.2
H 1.0 0.7 1.7
H 2.3 -0.0 0.7
H 2.3 -0.8 2.9

Changing bonds at start, saddle and product (Å; atoms numbered as listed): C8-H19 1.09, 1.41, 2.79; C1-H19 2.68, 1.36, 1.09


CN=C=NC(CO)OCO → C/N=C1/NC(CO)OCO1

20
reactant, positions in Å
C 2.6 0.5 -1.7
N 1.3 1.0 -1.7
C 0.3 0.5 -1.3
N -0.8 -0.1 -1.0
C -1.4 -0.0 0.3
C -1.9 1.4 0.7
O -0.8 2.3 0.7
O -0.4 -0.4 1.3
C -0.1 -1.7 1.3
O 0.8 -2.1 0.3
H 3.0 0.4 -2.7
H 2.7 -0.5 -1.3
H 3.3 1.1 -1.2
H -2.2 -0.7 0.3
H -2.4 1.3 1.6
H -2.6 1.7 -0.1
H -0.2 2.0 1.3
H -1.0 -2.3 1.3
H 0.4 -1.9 2.3
H 0.4 -2.1 -0.5

20
transition state, 43.1 kcal/mol above the reactant
C 2.8 0.4 -1.1
N 1.4 0.6 -1.5
C 0.3 0.2 -1.2
N -0.9 -0.2 -1.1
C -1.4 -0.1 0.3
C -2.0 1.3 0.5
O -0.9 2.3 0.4
O -0.4 -0.3 1.2
C 0.2 -1.7 1.1
O 0.6 -2.0 -0.1
H 3.4 0.4 -2.0
H 2.8 -0.6 -0.6
H 3.1 1.2 -0.5
H -2.2 -0.8 0.3
H -2.5 1.3 1.4
H -2.7 1.5 -0.3
H -0.3 2.0 1.1
H -0.6 -2.4 1.4
H 1.0 -1.6 1.8
H -0.7 -1.3 -1.2

20
product, -13.5 kcal/mol relative to the reactant
C 2.6 -0.2 -1.8
N 1.2 -0.1 -1.8
C 0.6 -0.4 -0.7
N -0.8 -0.5 -0.6
C -1.5 -0.1 0.6
C -2.0 1.4 0.5
O -0.9 2.3 0.4
O -0.7 -0.2 1.7
C 0.3 -1.2 1.5
O 1.2 -0.7 0.5
H 3.0 -0.2 -2.8
H 3.0 -1.1 -1.3
H 3.1 0.6 -1.3
H -2.4 -0.7 0.7
H -2.5 1.6 1.5
H -2.6 1.5 -0.3
H -0.3 2.1 1.1
H -0.1 -2.1 1.2
H 0.9 -1.2 2.4
H -1.2 -0.2 -1.5

Changing bonds at start, saddle and product (Å; atoms numbered as listed): O10-H20 0.96, 1.89, 3.17; C3-O10 3.10, 2.46, 1.37; N4-H20 2.38, 1.04, 1.01


C/N=C/C1SCN1F → C/N=C/C(F)N1CS1

15
reactant, positions in Å
C -1.4 -0.2 -2.7
N -0.6 -0.7 -1.6
C -0.4 0.1 -0.6
C 0.4 -0.3 0.6
S -0.5 -0.7 2.1
C 1.0 0.1 2.6
N 1.1 0.7 1.3
F 2.4 0.8 0.9
H -0.8 -0.2 -3.6
H -2.2 -0.9 -2.8
H -1.8 0.8 -2.5
H -0.9 1.1 -0.5
H 1.0 -1.2 0.3
H 0.9 0.9 3.4
H 1.8 -0.6 2.8

15
transition state, 32.0 kcal/mol above the reactant
C -1.2 -0.3 -2.7
N -0.5 -0.7 -1.5
C -0.3 0.2 -0.6
C 0.4 -0.2 0.6
S -0.7 -0.6 2.4
C 1.0 0.0 2.7
N 0.6 0.8 1.6
F 2.1 1.0 0.4
H -0.6 -0.4 -3.6
H -2.1 -0.9 -2.8
H -1.6 0.8 -2.7
H -0.7 1.2 -0.6
H 1.0 -1.1 0.6
H 1.0 0.6 3.6
H 1.7 -0.7 2.6

15
product, -28.6 kcal/mol relative to the reactant
C -1.4 -0.3 -2.6
N -0.4 -0.6 -1.5
C -0.1 0.4 -0.7
C 0.9 0.1 0.4
S -0.8 -0.6 2.4
C 0.9 -0.1 2.8
N 0.3 0.6 1.6
F 2.0 0.8 0.2
H -0.9 -0.6 -3.5
H -2.3 -0.9 -2.4
H -1.6 0.8 -2.6
H -0.4 1.4 -0.9
H 1.1 -1.0 0.4
H 1.0 0.5 3.7
H 1.7 -0.8 2.6

Bond lengths, start to saddle to product (Å; atoms in order): C4-S5 1.84, 2.17, 2.67; N7-F8 1.43, 1.91, 2.26; C4-F8 2.35, 2.05, 1.38; S5-N7 2.32, 2.05, 1.78